Computed reactions and their energies (gas phase, electronic energies; products apart; ±2 kJ/mol)

NCC1(CCl)CN1

| product | reaction energy (kJ/mol) | kind |
|---|---|---|
| [CH2-]/[NH+]=C(/CN)CCl | +78 | ring opening |
| [CH2-]/[NH+]=C(\CN)CCl | +85 | ring opening |
| N/C=C(\CN)CCl | -66 |  |
| NCC(=CCl)CN | -30 |  |
| C/N=C(/CN)CCl | -30 |  |

C=C[C@H]1[C@@H](C)[C@@]1(N)O

| product | reaction energy (kJ/mol) | kind |
|---|---|---|
| C/C=C/C(C)C(N)=O | -152 |  |
| C/C=C/C(C)C(=N)O | -103 |  |
| C=CC(N)(O)/C=C/C | -30 |  |
| C=C[C@@H]1C(=N)[C@@H]1C.O | +101 | loss of water |

O=C=C1CCC[SiH2]S1

| product | reaction energy (kJ/mol) | kind |
|---|---|---|
| O=C[C@]12CCC[Si@H]1S2 | -22 |  |
| C=C[SiH2]SC(=C)C=O | +69 |  |
| O=C=C=CCC[SiH2]S | +123 |  |
| O=C=C(S)CCC=[SiH2] | +254 |  |
| C=CC[SiH2]SC#CO | +209 |  |